Easiest reactions found, calculated (gas phase, no zero-point energy; products apart; closed-shell steps only; from a machine-learned potential)

Start: CC(C)[C@H]1CC[C@@H](Br)CC1
* Br.CC(C)C1CC=CCC1, activation energy 52.4 ± 0.7 kcal/mol, energy change 22.2 ± 0.8 kcal/mol  (loss of hydrogen bromide)
Start: CC(=O)N[C@H]1CC[C@H](N)CC1
* CC(=O)NC1CC=CCC1.N, activation energy 76.3 ± 0.8 kcal/mol, energy change 15.3 ± 0.8 kcal/mol  (loss of ammonia)
* CCC(N)CC/C=N/C(C)=O, activation energy 97.2 ± 0.8 kcal/mol, energy change 26.7 ± 0.8 kcal/mol
Start: C=CC(C)/C(C)=C(\C)CC
* C=C(CC)C1(C)[C@@H](C)[C@@H]1C, activation energy 40.9 ± 0.4 kcal/mol, energy change 2.9 ± 0.4 kcal/mol
Start: FCC1CCCCC1
* C=C1CCCCC1.F, activation energy 62.9 ± 0.6 kcal/mol, energy change 11.4 ± 0.6 kcal/mol  (loss of hydrogen fluoride)
* CC1(F)CCCCC1, activation energy 84.0 ± 0.6 kcal/mol, energy change -7.5 ± 0.6 kcal/mol
* FC1CCCCCC1, activation energy 88.1 ± 0.6 kcal/mol, energy change 3.6 ± 0.6 kcal/mol
* C1C[C@H]2C[C@@H](C1)C2.F, activation energy 98.6 ± 0.6 kcal/mol, energy change 22.7 ± 0.6 kcal/mol  (loss of hydrogen fluoride)
Start: C[C@@H]1N[C@H](S)C[C@H]1CO
* C[C@@H]1[NH2+][C@H]([S-])C[C@H]1CO, activation energy 30.5 ± 0.6 kcal/mol, energy change 16.0 ± 0.6 kcal/mol  ([1,3] hydrogen shift)
Start: CCN1C(C)=C=NCC1(C)Cl
* C=C(C)Cl.CC/N=C(\C)C#N, activation energy 36.9 ± 0.8 kcal/mol, energy change -19.3 ± 0.8 kcal/mol  (retro-[4+2] cycloaddition)
* C=C.CC1=NC(C)(Cl)CN=C1, activation energy 50.9 ± 0.8 kcal/mol, energy change -19.6 ± 0.8 kcal/mol  (loss of ethylene)
* CC1=[C-][NH+]2CCN1C(C)(Cl)C2, activation energy 57.4 ± 2.1 kcal/mol, energy change 19.7 ± 0.8 kcal/mol
* CC1=C=NCC(C)=N1.CCCl, activation energy 77.3 ± 0.8 kcal/mol, energy change 18.0 ± 0.8 kcal/mol